Loss of water, calculated barrier and reaction energy (gas phase, no zero-point energy; products apart; closed-shell steps only; from a machine-learned potential, ±0.6 kcal/mol)

(barrier, reaction energy; kcal/mol)
NCC1=CC1(O)S | NCC1=CC1=S.O | 37.4 | 2.4
CBO[C@@H]1COC(O)(O)[C@@H]1C | CBO[C@@H]1COC(=O)[C@@H]1C.O | 42.5 | 1.7
N[C@@H]1C=NC2=CNC[C@@]21O | NC1C=Nc2c[nH]cc21.O | 53.4 | -7.5
CCOC(=O)C(N)(O)CC | CCOC(=O)C(=N)CC.O | 58.3 | 11.7
O=C1CC(O)N1 | O.O=C1CC=N1 | 63.9 | 28.6
C=CC(O)(CC)CF | C=C/C(=C/C)CF.O | 71.0 | 11.8